Calculated barriers (gas phase, no zero-point energy; relative to separate molecules; from a machine-learned potential, ±0.5 kcal/mol)

product, barrier (kcal/mol)

**O=C1OCNC1F**
C=NC(F)C(=O)O	39
F.O=C1C=NCO1	46
C=N.O=C1OC1F	60
O=CNC(F)C=O	78
OC1=C(F)NCO1	87

**N/C(Br)=C(/O)Cl.N/C(Br)=C\Cl**
N[C@](Br)(C(=O)Cl)[C@](N)(Br)CCl	16
N[C@@](Br)(CCl)[C@](N)(Br)C(=O)Cl	16
N=C(Br)[C@@H](Cl)[C@@](O)(Cl)[C@H](N)Br	34

**CC([SiH3])C(N)=O**
C/C=C(/N)O[SiH3]	29
CC([SiH3])C(=N)O	45
CC=C=O.N[SiH3]	47
C/C([SiH3])=C(\N)O	60
CC(C=O)[SiH2]N	66
CC([SiH3])=C=O.N	70

**C/C(F)=C\Br.N#COC1CS1**
C=C(F)[C@@H](Br)C(=N)O[C@H]1CS1	30
C=C(F)[C@@H](Br)/N=C/O[C@H]1CS1	45
C=C(F)[C@@H](Br)/N=C/O[C@@H]1CS1	45